Calculated barriers (gas phase, electronic energies; relative to separate molecules; closed-shell steps only)

CC1(N)CC[NH:1]C1=[S:2]>>CC1(N)CC[N:1]=C1[SH:2]
broken N1–H3; formed S2–H3
barrier 43.9 ± 0.6 kcal/mol

C[C:1]1([NH2:2])C(=S)NC[CH2:3]1>>C[C:1]1=[CH:3]CNC1=S.[NH3:2]
broken C1–N2, C3–H4; formed N2–H4
barrier 67.6 ± 0.6 kcal/mol

CC1([NH2:1])CCN[C:2]1=[S:3]>>C[C@@]12CCN[C@:2]1([SH:3])[NH:1]2
broken N1–H4; formed N1–C2, S3–H4
barrier 67.7 ± 0.6 kcal/mol

S=C1NCC[C:2]1([CH3:1])[NH2:3]>>S=C1NCC[C:2]1=[CH2:1].[NH3:3]
broken C1–H4, C2–N3; formed N3–H4
barrier 74.8 ± 0.6 kcal/mol

CC1(N)C[CH2:1][NH:2][C:3]1=S>>CC(N)(C[CH:1]=[NH:2])[CH:3]=S
broken C1–H4, N2–C3; formed C3–H4
barrier 87.6 ± 0.6 kcal/mol

* * *

N[C@H]1C[C@H]1[C:1]#C[OH:2]>>N[C@H]1C[C@H]1[CH:1]=C=[O:2]
broken O2–H3; formed C1–H3
barrier 24.9 ± 0.6 kcal/mol

O[C:4]#C[C@@H:3]1C[C@@H:2]1[NH2:1]>>O[CH:4]=C=[CH:3]C[CH:2]=[NH:1]
broken N1–H5, C2–C3; formed C4–H5
barrier 27.8 ± 0.5 kcal/mol

N[C@H]1[CH2:1][C@H:2]1C#C[OH:3]>>NC([CH3:1])[CH:2]=C=C=[O:3]
broken C1–C2, O3–H4; formed C1–H4
barrier 66.1 ± 0.5 kcal/mol

* * *

CS[N:3]1CC[NH:4]1.O=C(O)N[CH:1]=[S:2]>>CS[N:3]1CC[NH:4][S:2][CH:1]1NC(=O)O
broken N3–N4; formed C1–N3, S2–N4
barrier 45.3 ± 2.2 kcal/mol

* * *

CNN1C[CH:3]=[N:4]1.SC1=[CH:1]CN[CH2:2]1>>CNN1C[CH2:3][N:4]1[CH:1]1CN[CH:2]=C1S
broken C2–H5; formed C1–N4, H5–C3
barrier 40.1 ± 0.9 kcal/mol

* * *

C[C@@H]1[NH:1][C@@:2]1(N)[SH:3]>>CC([NH2:1])[C:2](N)=[S:3]
broken N1–C2, S3–H4; formed N1–H4
barrier 30.1 ± 0.4 kcal/mol

C[C@H]1N[C@]1([NH2:1])[SH:2]>>C[C@H]1N[C@]1([NH3+:1])[S-:2]
broken S2–H3; formed N1–H3
barrier 31.2 ± 0.4 kcal/mol

C[C@H]1[NH:1][C@@:2]1(S)[NH2:3]>>CC([NH2:1])[C:2](S)=[NH:3]
broken N1–C2, N3–H4; formed N1–H4
barrier 41.0 ± 0.4 kcal/mol

C[C@H]1[NH:1][C@:2]1(N)[SH:3]>>CC1[N:1]=[C:2]1N.[SH2:3]
broken N1–H4, C2–S3; formed S3–H4
barrier 46.3 ± 0.4 kcal/mol

C[C@@H:1]1N[C@@:2]1(N)[SH:3]>>C[CH2:1]N[C:2](N)=[S:3]
broken C1–C2, S3–H4; formed C1–H4
barrier 53.2 ± 0.4 kcal/mol

C[C@H]1N[C@:1]1([NH2:2])[SH:3]>>CC1N[C:1]1=[NH:2].[SH2:3]
broken C1–S3, N2–H4; formed S3–H4
barrier 56.4 ± 0.5 kcal/mol

* * *

COC(F)[NH2:3].N/N=N/C[CH:2]=[CH2:1]>>CO[C@H](F)[NH:3][C@H:2](C/N=N/N)[CH3:1]
broken N3–H4; formed C1–H4, C2–N3
barrier 55.6 ± 0.8 kcal/mol

C=CC/[N:1]=[N:2]/N.COC(F)[NH2:3]>>C=CC[N:1]([NH:2]N)[NH:3]C(F)OC
broken N3–H4; formed N1–N3, N2–H4
barrier 70.9 ± 0.8 kcal/mol